Easiest reactions found, calculated (gas phase, no zero-point energy; reactants and products apart; from a machine-learned potential)

reaction, barrier, reaction energy (kcal/mol)
Br.COC(=O)/C=C/OC(F)(F)F>>COC(O)(Br)/C=C/OC(F)(F)F,19 ± 1,8 ± 1
Br.COC(=O)/C=C/OC(F)(F)F>>CO.O=C(Br)/C=C/OC(F)(F)F,31 ± 1,13 ± 1
Br.COC(=O)/C=C/OC(F)(F)F>>COC(=O)C(Br)COC(F)(F)F,48 ± 2,-16 ± 1
Br.COC(=O)/C=C/OC(F)(F)F>>COC(=O)/C=C/Br.OC(F)(F)F,56 ± 1,-4 ± 1
Br.COC(=O)/C=C/S(C)=O>>CO/C(O)=C/C(Br)S(C)=O,12 ± 1,4 ± 1
Br.COC(=O)/C=C/S(C)=O>>COC(=O)CC(Br)S(C)=O,35 ± 1,-20 ± 1
Br.COC(=O)/C=C/S(C)=O>>COC(=O)/C=C/SC.OBr,40 ± 1,14 ± 1
Br.COC(=O)/C=C/S(C)=O>>COC(=O)C(Br)CS(C)=O,43 ± 1,-18 ± 1